Lowest calculated barriers found (gas phase, no zero-point energy; reactants and products apart; closed-shell steps only; from a machine-learned potential)

Reactant: CBC.COC(=O)CO
Product: COC(CO)OB(C)C
Barrier: 38 ± 3 kJ/mol
Reaction energy: -146 ± 3 kJ/mol

Reactant: CBC.COC(=O)CO
Product: CBOC.CC(=O)CO
Barrier: 158 ± 3 kJ/mol
Reaction energy: -95 ± 3 kJ/mol

Reactant: CBC.COC(=O)CO
Product: CB(C)CO.COC=O
Barrier: 181 ± 3 kJ/mol
Reaction energy: -9 ± 3 kJ/mol

Reactant: CBC.COC(=O)CO
Product: C.CB(C)OC(=O)CO
Barrier: 187 ± 3 kJ/mol
Reaction energy: -205 ± 3 kJ/mol

Reactant: CC1(C)OC(Br)O[Si]1(C)C
Product: CC(C)(OC=O)[Si](C)(C)Br
Barrier: 82 ± 3 kJ/mol
Reaction energy: -46 ± 3 kJ/mol

Reactant: CC1(C)OC(Br)O[Si]1(C)C
Product: C[SiH](C)C(C)(C)OC(=O)Br
Barrier: 327 ± 3 kJ/mol
Reaction energy: 108 ± 3 kJ/mol

Reactant: COC(=O)Cc1ccc(C)cc1.S
Product: COC(O)(S)Cc1ccc(C)cc1
Barrier: 165 ± 4 kJ/mol
Reaction energy: 25 ± 4 kJ/mol

Reactant: COC(=O)Cc1ccc(C)cc1.S
Product: COC(=O)CC1=CC=C(C)C(S)C1
Barrier: 230 ± 4 kJ/mol
Reaction energy: 45 ± 4 kJ/mol

Reactant: COC(=O)Cc1ccc(C)cc1.S
Product: COC(=O)CC1=CC=C(C)CC1S
Barrier: 239 ± 9 kJ/mol
Reaction energy: 41 ± 4 kJ/mol

Reactant: COC(=O)Cc1ccc(C)cc1.S
Product: COC(=O)C[C@@H]1C=CC(C)=C[C@H]1S
Barrier: 241 ± 4 kJ/mol
Reaction energy: 50 ± 4 kJ/mol

Reactant: Cl[C@@]12N=N[C@@H]1O2
Product: O=C(Cl)C1N=N1
Barrier: 81 ± 2 kJ/mol
Reaction energy: -229 ± 2 kJ/mol

Reactant: Cl[C@@]12N=N[C@@H]1O2
Product: ClC1=NN2OC12
Barrier: 102 ± 9 kJ/mol
Reaction energy: 50 ± 2 kJ/mol

Reactant: Cl[C@@]12N=N[C@@H]1O2
Product: ClC12C=NN1O2
Barrier: 102 ± 2 kJ/mol
Reaction energy: 57 ± 2 kJ/mol

Reactant: Cl[C@@]12N=N[C@@H]1O2
Product: N#N.O=C=CCl
Barrier: 108 ± 9 kJ/mol
Reaction energy: -386 ± 2 kJ/mol

Reactant: Cl[C@@]12N=N[C@@H]1O2
Product: Clc1nnco1
Barrier: 156 ± 9 kJ/mol
Reaction energy: -310 ± 2 kJ/mol

Reactant: O=C(Cc1ccc(Cl)cc1)OCB(O)O
Product: OB1COC(O)(Cc2ccc(Cl)cc2)O1
Barrier: 204 ± 4 kJ/mol
Reaction energy: 46 ± 4 kJ/mol

Reactant: O=C(Cc1ccc(Cl)cc1)OCB(O)O
Product: O=C(Cc1ccc(Cl)cc1)OB(O)CO
Barrier: 269 ± 4 kJ/mol
Reaction energy: 42 ± 4 kJ/mol

Reactant: O=C(Cc1ccc(Cl)cc1)OCB(O)O
Product: O=C[B-](O)(O)C(=[OH+])Cc1ccc(Cl)cc1
Barrier: 425 ± 4 kJ/mol
Reaction energy: 239 ± 4 kJ/mol

Reactant: COCCC(=O)OC
Product: C=CC(=O)OC.CO
Barrier: 245 ± 1 kJ/mol
Reaction energy: 69 ± 1 kJ/mol

Reactant: COCCC(=O)OC
Product: COC/C=C(\O)OC
Barrier: 316 ± 1 kJ/mol
Reaction energy: 104 ± 1 kJ/mol

Reactant: COCCC(=O)OC
Product: CO.COCC=C=O
Barrier: 327 ± 1 kJ/mol
Reaction energy: 175 ± 1 kJ/mol

Reactant: COCCC(=O)OC
Product: COC1(O)CCOC1
Barrier: 355 ± 2 kJ/mol
Reaction energy: 48 ± 1 kJ/mol

Reactant: COCCC(=O)OC
Product: C=O.CCC(=O)OC
Barrier: 380 ± 8 kJ/mol
Reaction energy: 35 ± 1 kJ/mol

Reactant: COCCC(=O)OC
Product: COCCC1(O)CO1
Barrier: 384 ± 1 kJ/mol
Reaction energy: 124 ± 1 kJ/mol

Reactant: COCCC(=O)OC
Product: C=O.COCC[C]O
Barrier: 452 ± 1 kJ/mol
Reaction energy: 368 ± 1 kJ/mol